Computed reactant, transition state and product (electronic energies, gas phase; machine-learned potential, ±0.6 kcal/mol)

C=C(CS)NC(C)N → C[C@@H](N)N[C@]1(C)CS1

20
reactant, positions in Å
C -0.438 -0.516 -1.966
C -0.798 0.240 -0.918
C -2.140 0.905 -0.880
S -3.120 0.459 0.591
N 0.005 0.551 0.171
C 1.280 -0.084 0.381
C 1.987 0.643 1.515
N 1.139 -1.525 0.600
H -1.110 -0.615 -2.803
H 0.503 -1.040 -1.998
H -2.705 0.669 -1.777
H -2.034 1.988 -0.807
H -3.089 -0.863 0.381
H -0.525 0.706 1.018
H 1.857 0.035 -0.538
H 1.396 0.567 2.430
H 2.960 0.192 1.706
H 2.125 1.697 1.279
H 0.702 -1.692 1.499
H 2.053 -1.962 0.631

20
transition state, 35 kcal/mol above the reactant
C -1.046 -0.945 -1.395
C -0.981 0.231 -0.627
C -2.279 0.963 -0.470
S -3.476 -0.316 0.074
N 0.017 0.575 0.166
C 1.308 -0.089 0.247
C 2.271 0.842 0.968
N 1.133 -1.396 0.857
H -1.575 -0.853 -2.336
H -0.223 -1.642 -1.363
H -2.585 1.393 -1.426
H -2.185 1.767 0.262
H -2.152 -1.225 -0.680
H -0.176 1.292 0.850
H 1.649 -0.254 -0.776
H 1.916 1.038 1.981
H 3.250 0.374 1.041
H 2.378 1.788 0.440
H 0.788 -1.304 1.804
H 2.018 -1.885 0.897

20
product, -1 kcal/mol relative to the reactant
C -0.720 -0.541 -1.854
C -0.993 0.348 -0.675
C -2.051 1.367 -0.776
S -2.574 -0.039 0.254
N 0.157 0.710 0.072
C 1.050 -0.346 0.515
C 2.084 0.281 1.437
N 0.319 -1.466 1.103
H -1.636 -0.698 -2.418
H 0.025 -0.070 -2.498
H -2.568 1.457 -1.722
H -1.897 2.301 -0.253
H -0.350 -1.509 -1.523
H -0.104 1.299 0.853
H 1.561 -0.740 -0.368
H 1.592 0.692 2.322
H 2.799 -0.470 1.769
H 2.623 1.083 0.934
H -0.236 -1.148 1.889
H 0.970 -2.160 1.451

Bond lengths, start to saddle to product (Å; atoms in order): S4–H13 1.34, 1.77, 3.20; C1–H13 3.56, 1.35, 1.09; C2–S4 2.78, 2.65, 1.87